Calculated reactions, lowest barriers found (electronic energies, gas phase; products apart; machine-learned potential, ±3 kJ/mol)

reactant: CC(C)OC(=O)C(C)[SiH3]
product: C/C=C(\O[SiH3])OC(C)C
barrier: 148 kJ/mol
reaction energy: 18 kJ/mol

reactant: CC(C)OC(=O)C(C)[SiH3]
product: CC(C)O[SiH3].CC=C=O
barrier: 192 kJ/mol
reaction energy: 83 kJ/mol

reactant: CC(C)OC(=O)C(C)[SiH3]
product: C=CC.CC([SiH3])C(=O)O
barrier: 216 kJ/mol
reaction energy: 80 kJ/mol

reactant: CC(C)OC(=O)C(C)[SiH3]
product: C/C([SiH3])=C(/O)OC(C)C
barrier: 277 kJ/mol
reaction energy: 101 kJ/mol

reactant: CCC/C(=C(/F)Cl)C(N)O
product: CCC/C(C=O)=C(/F)Cl.N
barrier: 169 kJ/mol
reaction energy: 27 kJ/mol

reactant: CCC/C(=C(/F)Cl)C(N)O
product: CCC/C(C=N)=C(/F)Cl.O
barrier: 226 kJ/mol
reaction energy: 34 kJ/mol

reactant: CCC/C(=C(/F)Cl)C(N)O
product: CCC/C(=C\N)C(O)(F)Cl
barrier: 238 kJ/mol
reaction energy: -56 kJ/mol

reactant: CCC/C(=C(/F)Cl)C(N)O
product: C=C.C=C([C@H](F)Cl)[C@@H](N)O
barrier: 261 kJ/mol
reaction energy: 103 kJ/mol

reactant: CCC/C(=C(/F)Cl)C(N)O
product: CCC/C=C(/F)Cl.NC=O
barrier: 273 kJ/mol
reaction energy: 0 kJ/mol

reactant: CCC/C(=C(/F)Cl)C(N)O
product: CCC[C@@]1([C@@H](F)Cl)O[C@H]1N
barrier: 314 kJ/mol
reaction energy: 29 kJ/mol

reactant: CCC/C(=C(/F)Cl)C(N)O
product: CCC/C=C(/F)Cl.N=CO
barrier: 315 kJ/mol
reaction energy: 45 kJ/mol